Loss of ammonia, calculated (gas phase, electronic energies; closed-shell steps only; machine-learned potential, ±0.6 kcal/mol)

(barrier; kcal/mol)
- CC[C@@H](CBr)[C@@](C)(N)Cl → CC/C(CBr)=C(\C)Cl.N: 77.8
- CC(=S)[C@@H]1CCN[C@@H]1N → CC(=S)C1C=NCC1.N: 53.9
- CC[C@@H](C)[C@@H](C)[C@@](C)(N)F → C=C(F)[C@H](C)[C@H](C)CC.N: 79.6
- NC(O)=C=C[SiH3] → N.O=C=C=C[SiH3]: 39.8
- CCCC#CC(N)CC → C/C=C/C#CCCC.N: 75.4
- CC1=C(SN)CN(N)C1 → C=C1CN(N)CC1=S.N: 51.4
- C/C(CON)=N/O → C/C(C=O)=N/O.N: 63.4
- CN[C@@H](O)C1=CS[C@H](C)[C@H]1N → CNC(O)c1csc(C)c1.N: 72.8
- C=C1CCC(N)N1 → C=C1CC=CN1.N: 74.0
- CCCC(C)(F)OCNCN → C=NCOC(C)(F)CCC.N: 60.9
- CC=C1CC(N)(F)C1 → C/C=C1/C=C(F)C1.N: 73.7
- NCC(S)C1CC1 → C=C(S)C1CC1.N: 69.1